Partners for C=C=COC: lowest calculated barriers found (electronic energies, gas phase; relative to the pair in contact; products in contact; from a machine-learned potential, ±0.5 kcal/mol)

barrier and reaction energy in kcal/mol
methaniminium → C=C/C=[O+]\C.C=N   7.6   -6.9
cyanomethanide → CO/C=[C-]/CCC#N   7.8   -15.1
fluoride → C=[C-]C(F)OC   11.3   +7.5
methanethiolate → [CH2-]/C(=C/OC)SC   12.9   +2.9
nitrite → [CH2-]/C(=C/OC)ON=O   27.1   +21.4